Computed reactions, easiest found (electronic energies, gas phase; relative to separate molecules; ±0.8 kcal/mol)

{"reactant": "C=C(N)SC=N.C=CCC#CS", "reactions_kcal_mol": [{"product": "C=CCC(=C=S)C(C)(N)SC=N", "barrier": 14.9, "reaction_energy": -33.2, "type": "addition"}, {"product": "N=CSC(=N)CCCCC#CS", "barrier": 34.1, "reaction_energy": -29.3, "type": "addition"}, {"product": "C=CC/C=C(\\S)CC(=N)SC=N", "barrier": 36.7, "reaction_energy": -42.6, "type": "addition"}]}